Calculated relative energies of isomers, kcal/mol (gas phase, electronic energies; best shapes found; ±0.6 kcal/mol)

| isomer | energy |
|---|---|
| C=C1CN[C@]2(P)S[C@]12C | 0.0 |
| C=C1CNC(S)=C1CP | 0.3 |
| C=CC(=C)CNC(P)=S | 6.5 |
| C=C1CNC(P)(S)C1=C | 10.6 |
| CC1=C2CSC2(P)NC1 | 12.6 |
| C=C1C[NH2+]C(P)([S-])C1=C | 26.5 |
| PC1(S)NCC2=C1CC2 | 31.9 |

---

| isomer | energy |
|---|---|
| O=C=NS/C=C/S | 0.0 |
| N#CO/C(S)=C/S | 19.0 |
| N#COC(S)C=S | 20.4 |
| N#CO[C@H]1S[C@H]1S | 20.5 |